Partners for N#CCN: lowest calculated barriers found (gas phase, electronic energies; reactants and products apart; closed-shell steps only; ±0.5 kcal/mol)

barrier and reaction energy in kcal/mol
nitrone → CN1CN=C(CN)O1   13.0   -24.5
ozone → NCC1=NOOO1   17.5   -19.5
performic acid → N#CC[NH2+][O-].O=CO   19.6   -1.1
hydrogen bromide → N=C(Br)CN   28.1   -7.6
hydrogen chloride → N=C(Cl)CN   33.7   -5.1
N,N-dimethylvinylamine → C[C@@H]([C@@H](N)C#N)N(C)C   46.4   -19.6
silane → N#CCN[SiH3].[H][H]   47.5   -4.9
methanol → COC(=N)CN   52.9   -14.9
water → N=C(O)CN   54.8   -11.1
trimethylamine → [CH2-][N+](C)(C)C(=N)CN   57.1   51.6